Substituent effects on [R]C1=CCCS1(=O)=O, computed (electronic energies, gas phase; closed-shell steps only; lowest routes found; ±3 kJ/mol)

R = fluoromethyl: O=S1(=O)CCC=C1CF → C/C=C\C1(CF)OS1=O

| R | barrier (kJ/mol) | reaction energy (kJ/mol) |
|---|---|---|
| fluoromethyl | 370 | +108 |
| cyclopropyl | 372 | +107 |
| vinyl | 377 | +112 |
| methyl | 378 | +109 |
| dihydroxyboryl | 381 | +124 |
| isopropenyl | 386 | +115 |
| 2-hydroxyethyl | 389 | +122 |